Computed reactions and their energies (gas phase, no zero-point energy; relative to separate molecules; ±0.3 kcal/mol)

N#C/[CH:2]=[CH:1]\CF.N[NH2:3]>>N#C[CH2:2][CH:1](CF)[NH:3]N
broken N3–H4; formed C1–N3, C2–H4
ΔE = -21.6 kcal/mol

FC/[CH:1]=C\C#[N:2].N[NH2:3]>>N[NH:3][CH:1](C=C=[NH:2])CF
broken N3–H4; formed C1–N3, N2–H4
ΔE = 3.8 kcal/mol


C[CH2:1][C@@H:2]1C[C@@:3]1(O)C=[O:4]>>C/[CH:1]=[CH:2]/C/[C:3](O)=C\[OH:4]
broken C1–H5, C2–C3; formed O4–H5
ΔE = 5.9 kcal/mol

CC[C@@H:1]1[CH2:2][C@@:3]1(O)C=O>>CC/[C:1]([CH3:2])=[C:3](\O)C=O
broken C1–H4, C2–C3; formed C2–H4
ΔE = -13.3 kcal/mol

CC[C@@H]1[CH2:1][C@:2]1(C=O)[OH:3]>>CCC([CH3:1])[C:2](C=O)=[O:3]
broken C1–C2, O3–H4; formed C1–H4
ΔE = -12.4 kcal/mol